Lowest calculated barriers found (gas phase, no zero-point energy; reactants and products apart; from a machine-learned potential, ±0.6 kcal/mol)

C=C[C@@](O)(NC)[C@H](C)O
1. C=CC(=O)C(C)O.CN; barrier 36.7 kcal/mol   reaction energy 9.7 kcal/mol  (loss of methylamine)
2. C/C=C(/O)NC.CC=O; barrier 46.8 kcal/mol   reaction energy 12.9 kcal/mol  (loss of acetaldehyde)
3. C=C/C(=N\C)C(C)O.O; barrier 63.5 kcal/mol   reaction energy 9.1 kcal/mol  (loss of water)
4. C=[C-][C@@](O)([NH2+]C)[C@H](C)O; barrier 68.3 kcal/mol   reaction energy 57.7 kcal/mol  ([1,3] hydrogen shift)
5. CNC1(O)[C@H](C)O[C@H]1C; barrier 71.3 kcal/mol   reaction energy 6.0 kcal/mol

C=CC1=C(C)CCCO1
1. C=C1CCCO/C1=C/C; barrier 41.3 kcal/mol   reaction energy 5.4 kcal/mol  ([1,5] hydrogen shift)
2. CC12CC=C1OCCC2; barrier 51.8 kcal/mol   reaction energy 14.8 kcal/mol  (ring closure (ring of 4))
3. C=C.C=CC(=O)C(=C)C; barrier 54.6 kcal/mol   reaction energy 28.8 kcal/mol  (retro-[4+2] cycloaddition)
4. C=CCC(C)C(=O)C=C; barrier 73.2 kcal/mol   reaction energy 5.8 kcal/mol
5. C1=C2OCCCC2CC1; barrier 77.5 kcal/mol   reaction energy -10.6 kcal/mol
6. C/C=C1\OCCC=C1C; barrier 78.0 kcal/mol   reaction energy -2.8 kcal/mol  ([1,5] hydrogen shift)

COC(N)(O)P(C)C
1. CO.CP(C)C(N)=O; barrier 33.0 kcal/mol   reaction energy -3.0 kcal/mol  (loss of methanol)
2. COC(=O)P(C)C.N; barrier 37.1 kcal/mol   reaction energy -6.9 kcal/mol  (loss of ammonia)
3. COC(=N)P(C)C.O; barrier 46.1 kcal/mol   reaction energy 4.9 kcal/mol  (loss of water)
4. COC(N)=O.CPC; barrier 48.0 kcal/mol   reaction energy -10.1 kcal/mol
5. CO.CP(C)C(=N)O; barrier 48.6 kcal/mol   reaction energy 9.0 kcal/mol  (loss of methanol)

O=NC[SiH3].SCC1CCC1
1. [O-][NH+](C[SiH3])SCC1CCC1; barrier 21.0 kcal/mol   reaction energy -0.2 kcal/mol  (addition)